Loss of hydrogen bromide: 6 computed examples (gas phase, no zero-point energy; products apart; closed-shell steps only; from a machine-learned potential)

(barrier, reaction energy; kJ/mol)
CS[C@@H]1C(=O)OC[C@H]1Br → Br.CSC1=CCOC1=O: 230 ± 3, 59 ± 3
C/C(Br)=C\C(C)(N)O → Br.CC#CC(C)(N)O: 260 ± 2, 126 ± 2
CC1=CCSC1Br → Br.Cc1ccsc1: 113 ± 2, 4 ± 2
CN(N)CC(C)(F)Br → Br.C/C(F)=C\N(C)N: 214 ± 2, 95 ± 3
C=C1C[C@@H](Br)CN1[C@H](O)F → Br.Cc1cccn1C(O)F: 339 ± 3, -11 ± 3
CC(Br)=C=C1CC1(C)Cl → Br.C=C=C=C1CC1(C)Cl: 237 ± 9, 121 ± 3